Calculated relative energies of isomers, kJ/mol (electronic energies, gas phase; best shapes found; machine-learned potential, ±2 kJ/mol)

C[Si]1(Cl)CCCNC1  0
C[Si@@H](Cl)[C@H]1CCNC1  40
C[Si]1(C)NCCC1Cl  41
C[Si@@H]1CNCC[C@@H]1Cl  167
C=NC[Si@@H](C)[C@H](C)Cl  219
C=[SiH]CNCCCCl  374

C=C1OC(C)=CC1(C)CC  0
C=C(CC)/C(C)=C\C(C)=O  17
C=C=CC(C)(CC)C(C)=O  76
C=C=CC(C)(CC)C(=C)O  131
C=C1O[C@@]2(C)[C@@H]1[C@@]2(C)CC  142

[C-]#[N+]/C(=C/F)CF  0
F/C=C1/N=CC1F  38
FC=C=N/C=C/F  62
FC(F)C1=NC=C1  128
FCC1=NC=C1F  160
F/C=C1/N2CC12F  163

C/C(N)=C(/C)N(C)C(=O)F  0
C/C(N)=C(/C)NCC(=O)F  46
C=C(N)/C(C)=N/C(C)(O)F  51
C/C(N)=C(C)\N=C(\O)CF  88
C/C(N)=C(/C)N1CC1(O)F  170